Calculated reactions, lowest barriers found (electronic energies, gas phase; relative to the pair in contact; products in contact; machine-learned potential, ±0.7 kcal/mol)

reaction, barrier, reaction energy (kcal/mol)
C=CC(=O)OC.O=[N+]=O >> COC1=CCO[N+](=O)O1  36.1  30.9
C=CC(=O)OC.O=[N+]=O >> C=CC#[O+].COON=O  46.5  38.7